Easiest reactions found, calculated (electronic energies, gas phase; reactants and products apart; closed-shell steps only; from a machine-learned potential, ±0.02 eV)

C#N.[SiH3]C1CN1
- C=N[SiH2]C1CN1: barrier 2.07 eV, energy change -0.98 eV
- N=CN1CC1[SiH3]: barrier 2.21 eV, energy change -0.53 eV
- N#C[SiH2]C1CN1.[H][H]: barrier 2.74 eV, energy change -0.29 eV
- [SiH3]/N=C\C1CN1: barrier 2.76 eV, energy change -0.87 eV

FCC1CN1.NO
- NCC(CF)NO: barrier 2.68 eV, energy change -1.44 eV
- F.ONCC1CN1: barrier 2.73 eV, energy change -0.38 eV

CC/C=C(\C)C(=C=O)CC
- C=C.CC/C=C(\C)C#CO: barrier 3.12 eV, energy change 2.51 eV
- CCC=C=C(CC)C(C)=O: barrier 3.64 eV, energy change 0.17 eV

C#N.COCC1CN1
- COCC1CN1C=N: barrier 2.22 eV, energy change -0.52 eV

CS(=O)(=O)C1CN1.[SiH4]
- C[SH](=O)(O[SiH3])C1CN1: barrier 1.89 eV, energy change 0.96 eV
- CC(N[SiH3])S(C)(=O)=O: barrier 2.67 eV, energy change -2.48 eV

CC1C=C(C(C)(C)S)C1
- C=C(/C=C/C)C(C)(C)S: barrier 1.57 eV, energy change -0.27 eV
- CC1(C)S[C@]12C[C@@H](C)C2: barrier 2.28 eV, energy change -0.34 eV
- CC(C)(S)[C@@H]1C[C@H]2C[C@H]21: barrier 3.66 eV, energy change 0.37 eV